Addition, calculated (gas phase, electronic energies; relative to separate molecules; closed-shell steps only)

barrier in kcal/mol
- BO.CC(=O)c1cccs1 → CC(OBO)c1cccs1: 13.3 ± 0.7
- C=CO.CC(=O)CC=O → CC(O)(CC=O)CC=O: 16.8 ± 0.4
- C=CCC=O.C=CN(C)C → C=C/C=C/OC(C)N(C)C: 22.5 ± 0.7
- CC=O.CN → CNC(C)O: 25.9 ± 0.4
- C=P.CC(=O)CCl → C=C(CCl)OCP: 35.0 ± 0.5
- C=C1OC12CC2.CCC1C=CC1 → CC[C@@H]1C=C[C@@H]1C[C@@H]1OC12CC2: 40.5 ± 0.5
- CC(=O)Cc1ccccc1.Cl → CC(=O)CC1=CCC(Cl)C=C1: 49.8 ± 0.9
- C=CO.CC(=O)CCl → CC(CCl)OCC=O: 50.5 ± 0.6
- C=C/C=C/OC.CC(=O)S → COC/C=C\CCC(=O)S: 57.4 ± 2.1
- C=CNF.CCC(=O)CS → CCC(=O)CSCCNF: 57.6 ± 0.7
- BO.CC(=O)c1cccs1 → BOC1(C(C)=O)CC=CS1: 58.2 ± 0.7
- C=C(C)CC=O.N → CC(CN)CC=O: 60.7 ± 0.5
- CC(=O)c1ccc(F)cc1.N → CC(=O)C1=CC=C(F)CC1N: 61.4 ± 0.8
- CC(=O)c1ccco1.N → CC(=O)C1(N)C=CCO1: 67.1 ± 0.7
- C=P(C)(C)C.COC(C)=O → C=P(C)(C)CC(C)(O)OC: 72.3 ± 0.7